Loss of methylamine: 4 computed examples (gas phase, electronic energies; products apart; closed-shell steps only; machine-learned potential)

reaction energy, barrier in kJ/mol
CCC[C@@H](C)[C@H](C)NC>>C=CC(C)CCC.CN  79 ± 3  289 ± 3
C=C(C)C(S)(CN)C(=C)Br>>C=C(C)C(=S)C(=C)Br.CN  84 ± 3  278 ± 9
CNC(C)(C)CC(C)F>>C=C(C)CC(C)F.CN  79 ± 3  280 ± 3
CN[C@@]1(N)CC[C@@]1(C)N>>CC1(N)CCC1=N.CN  73 ± 3  243 ± 3